Lowest calculated barriers found (gas phase, electronic energies; from a machine-learned potential, ±0.6 kcal/mol)

{"reactant": "B[C@H]1[C@@]2(C)CC[C@@]12F", "reactions_kcal_mol": [{"product": "BC1(F)C=C(C)CC1", "barrier": 8.9, "reaction_energy": -27.1}, {"product": "B=C[C@]1(F)CC[C@H]1C", "barrier": 45.7, "reaction_energy": 6.4}, {"product": "BCC1(F)CCC1=C", "barrier": 67.4, "reaction_energy": -6.0}]}